Lowest calculated barriers found (gas phase, no zero-point energy; reactants and products apart; closed-shell steps only)

Reactant: C[C@]12C[C@H]1OCS2
Product: CC1=C(C)SCO1
Barrier: 61.4 ± 0.6 kcal/mol
Reaction energy: -16.2 ± 0.5 kcal/mol

Reactant: C[C@]12C[C@H]1OCS2
Product: C=C1OCSC1C
Barrier: 62.0 ± 0.6 kcal/mol
Reaction energy: -12.3 ± 0.5 kcal/mol

Reactant: C[C@]12C[C@H]1OCS2
Product: C=C1CCOCS1
Barrier: 74.9 ± 2.1 kcal/mol
Reaction energy: -10.1 ± 0.5 kcal/mol

Reactant: C=CSC(N)=S.CC(=O)P1NO1
Product: C=C(OC(C)SC(N)=S)P1NO1
Barrier: 36.8 ± 0.8 kcal/mol
Reaction energy: -8.7 ± 0.8 kcal/mol

Reactant: O=C1[C@H](F)[C@H]1Cl
Product: O=C(Cl)/C=C/F
Barrier: 22.3 ± 0.5 kcal/mol
Reaction energy: -42.9 ± 0.4 kcal/mol

Reactant: O=C1[C@H](F)[C@H]1Cl
Product: F/C=C\Cl.[C-]#[O+]
Barrier: 26.5 ± 2.0 kcal/mol
Reaction energy: -28.0 ± 0.4 kcal/mol

Reactant: O=C1[C@H](F)[C@H]1Cl
Product: O=C/C(F)=C/Cl
Barrier: 52.2 ± 0.5 kcal/mol
Reaction energy: -29.5 ± 0.4 kcal/mol

Reactant: O=C1[C@H](F)[C@H]1Cl
Product: F.O=C1C=C1Cl
Barrier: 61.3 ± 0.4 kcal/mol
Reaction energy: 3.7 ± 0.4 kcal/mol

Reactant: CC/C(Cl)=N/SC(C)CC
Product: C/C=C/C.CCC(Cl)N=S
Barrier: 61.6 ± 0.7 kcal/mol
Reaction energy: 49.0 ± 2.1 kcal/mol

Reactant: CC/C(Cl)=N/SC(C)CC
Product: C/C=C/C.CC/C(Cl)=N/S
Barrier: 63.0 ± 0.7 kcal/mol
Reaction energy: 25.7 ± 0.7 kcal/mol

Reactant: CC/C(Cl)=N/SC(C)CC
Product: C=CCC.CCC(Cl)N=S
Barrier: 64.7 ± 0.7 kcal/mol
Reaction energy: 51.5 ± 2.1 kcal/mol

Reactant: C/C=N/[C@H](OC)[C@@H](C)CC
Product: C/C=C/C.CC/N=C\OC
Barrier: 58.0 ± 0.7 kcal/mol
Reaction energy: 25.8 ± 0.7 kcal/mol

Reactant: C/C=N/[C@H](OC)[C@@H](C)CC
Product: C/C=C\C.CC/N=C/OC
Barrier: 59.0 ± 0.7 kcal/mol
Reaction energy: 17.1 ± 0.7 kcal/mol

Reactant: C/C=N/[C@H](OC)[C@@H](C)CC
Product: C=CCC.CC/N=C\OC
Barrier: 60.7 ± 0.7 kcal/mol
Reaction energy: 28.3 ± 0.7 kcal/mol

Reactant: C/C=N/[C@H](OC)[C@@H](C)CC
Product: C=CN[C@H](OC)[C@@H](C)CC
Barrier: 68.5 ± 0.7 kcal/mol
Reaction energy: 4.1 ± 0.7 kcal/mol

Reactant: C/C=N/[C@H](OC)[C@@H](C)CC
Product: C=C/N=C/C(C)CC.CO
Barrier: 75.3 ± 0.7 kcal/mol
Reaction energy: 18.8 ± 0.7 kcal/mol

Reactant: C/C=N/[C@H](OC)[C@@H](C)CC
Product: CC[C@@H]1C[C@@H](C)N[C@@H]1OC
Barrier: 92.8 ± 0.7 kcal/mol
Reaction energy: -11.0 ± 0.7 kcal/mol

Reactant: C/C=N/[C@H](OC)[C@@H](C)CC
Product: C.C/C=N/C(=O)C(C)CC
Barrier: 106.8 ± 0.7 kcal/mol
Reaction energy: -10.4 ± 0.7 kcal/mol

Reactant: C=C1NC(C#CC)S1
Product: C=C([S-])/[NH+]=C\C#CC
Barrier: 31.0 ± 2.1 kcal/mol
Reaction energy: 15.1 ± 0.6 kcal/mol

Reactant: C=C1NC(C#CC)S1
Product: C=C=N.CC#CC=S
Barrier: 45.6 ± 0.6 kcal/mol
Reaction energy: 22.2 ± 0.6 kcal/mol